Loss of methylamine, calculated (gas phase, electronic energies; products apart; closed-shell steps only; machine-learned potential, ±0.6 kcal/mol)

(barrier, reaction energy; kcal/mol)
N#CC(O)CN | CN.N#CC=O | 103.0 | 26.6
CN[C@@H](C)[C@@H](O)C(C)C | C=CC(O)C(C)C.CN | 69.0 | 22.7
N#CC(O)(CN)C[SiH3] | CN.N#CC(=O)C[SiH3] | 98.2 | 20.1
CNC(C)CC#CN | C=CCC#CN.CN | 72.8 | 22.5
CC(N)OCN | CC(N)=O.CN | 69.3 | -7.0
CNC1(CS)NCCC1=S | CN.S=C1CCN=C1CS | 53.3 | 8.8
CCC(O)(NC)OC | CCC(=O)OC.CN | 35.8 | -2.8
CNCC/C(C)=C(/C)O | C=C/C(C)=C(/C)O.CN | 63.8 | 14.7
CC(C)CCOCN | CC(C)CC=O.CN | 72.8 | 9.2
N#CC(O)(CN)CC1CCC1 | CN.N#CC(=O)CC1CCC1 | 101.1 | 21.2
CC1(CN)OCC=C1S | CN.Cc1occc1S | 71.4 | 7.8
C=CC(O)(C#N)CN | C=CC(=O)C#N.CN | 98.7 | 18.5